Computed barriers for different R in [R]C1=CC(=O)OC1=O with hydrogen chloride (gas phase, electronic energies; relative to separate molecules; lowest routes found; ±0.7 kcal/mol)

R = methoxymethyl: COCC1=CC(=O)OC1=O.Cl → COC/C(=C/C(=O)O)C(=O)Cl

barrier, kcal/mol
Cl.O=C1C=C(C2CCC2)C(=O)O1 → O=C(O)/C=C(\C(=O)Cl)C1CCC1: 33
COCC1=CC(=O)OC1=O.Cl → COC/C(=C/C(=O)O)C(=O)Cl: 34
COC1=CC(=O)OC1=O.Cl → CO/C(=C/C(=O)O)C(=O)Cl: 35
CS(=O)C1=CC(=O)OC1=O.Cl → CS(=O)/C(=C/C(=O)O)C(=O)Cl: 36
Cl.O=C1C=C(C(=O)O)C(=O)O1 → O=C(O)/C=C(/C(=O)O)C(=O)Cl: 37
Cl.O=C1C=C(O)C(=O)O1 → O=C(O)/C=C(/O)C(=O)Cl: 37
Cl.O=C1C=C(S)C(=O)O1 → O=C(O)/C=C(/S)C(=O)Cl: 37
Cl.O=C1C=C(F)C(=O)O1 → O=C(O)/C=C(/F)C(=O)Cl: 37